Calculated relative energies of isomers, kJ/mol (gas phase, electronic energies; best shapes found; machine-learned potential, ±1.6 kJ/mol)

CC1=C[C@@H]2CC(=O)[C@H]1C2  0
CC1=CCC(C=C=O)C1  58
C=C1O[C@]2(C)C=CC[C@H]12  100
C=C1[C@@H]2C[C@H]3C[C@]2(O)[C@@H]13  193

C=C(P)/C(F)=C(/F)C#N  0
N#CC1(F)CC(P)=C1F  11
CC(F)(C#N)C(F)=C=P  33